Easiest reactions found, calculated (gas phase, electronic energies; reactants and products apart; closed-shell steps only; machine-learned potential)

From C=C=NP1CC1.CPC1=CCO1
  CP[C@@]12C/C(=N\P3CC3)[C@@H]1CO2   ΔE -31 ± 1 kcal/mol, barrier 19 ± 1 kcal/mol  ([2+2] cycloaddition)
  CPC1(/C(C)=N\P2CC2)C=CO1   ΔE -31 ± 1 kcal/mol, barrier 43 ± 1 kcal/mol  (addition)
From COCC1=C([O-])OC(=O)C1N
  COC/C(=C/C(N)=O)C(=O)[O-]   ΔE -17 ± 1 kcal/mol, barrier 36 ± 1 kcal/mol
From C=C(C)O[C@@](C)(N)[C@@H](O)S
  CC(=[NH2+])C(O)[S-].CC(C)=O   ΔE 11 ± 1 kcal/mol, barrier 25 ± 1 kcal/mol  (loss of acetone)
  CC(=N)C(O)S.CC(C)=O   ΔE -5 ± 1 kcal/mol, barrier 33 ± 1 kcal/mol  (loss of acetone)
  C/C(N)=C(\O)S.CC(C)=O   ΔE -2 ± 1 kcal/mol, barrier 34 ± 1 kcal/mol  (loss of acetone)
  C=C(C)OC(C)(N)C=S.O   ΔE 13 ± 1 kcal/mol, barrier 36 ± 1 kcal/mol  (loss of water)
  C=C(C)OC(C)(N)C=O.S   ΔE 10 ± 1 kcal/mol, barrier 49 ± 1 kcal/mol  (loss of hydrogen sulfide)
From CC#C[C@@H](CN)[C@@H](N)[SiH3]
  CC=C=CCN.N=C[SiH3]   ΔE 24 ± 1 kcal/mol, barrier 49 ± 1 kcal/mol
  C=C(C#CC)C(N)[SiH3].N   ΔE 10 ± 1 kcal/mol, barrier 63 ± 1 kcal/mol  (loss of ammonia)
  CC=C=CCN.NC=[SiH2]   ΔE 41 ± 1 kcal/mol, barrier 67 ± 1 kcal/mol
  CC1=C[C@H]([C@@H](N)[SiH3])CN1   ΔE -28 ± 1 kcal/mol, barrier 79 ± 1 kcal/mol
  CC1=C[C@@H](CN)[C@H]([SiH3])N1   ΔE -28 ± 1 kcal/mol, barrier 82 ± 1 kcal/mol
From CCC(=O)OC(=O)OC
  CCC(=O)OC.O=C=O   ΔE -15 ± 1 kcal/mol, barrier 33 ± 1 kcal/mol  (loss of carbon dioxide)
  CC=C=O.COC(=O)O   ΔE 27 ± 1 kcal/mol, barrier 40 ± 1 kcal/mol
  C/C=C(/O)OC(=O)OC   ΔE 20 ± 1 kcal/mol, barrier 76 ± 1 kcal/mol  ([1,3] hydrogen shift)
From C1=[NH+][SiH-]CO1.CC1=C(Br)CO1
  CC1=C(Br)C[O+]1[SiH-]COC=N   ΔE 11 ± 1 kcal/mol, barrier 22 ± 1 kcal/mol
From C=[N+]([O-])O[B-](O)(O)C(C)=C=O
  C=[N+]([O-])[B-](O)(O)OC(C)=C=O   ΔE -28 ± 1 kcal/mol, barrier 38 ± 1 kcal/mol
From CC#CC1=COCCC1F
  C=C.CC#C/C(C=O)=C/F   ΔE 36 ± 1 kcal/mol, barrier 60 ± 1 kcal/mol  (retro-[4+2] cycloaddition)
  C=CC(F)/C(C#CC)=C\O   ΔE 18 ± 1 kcal/mol, barrier 82 ± 1 kcal/mol
  CC#C/C(C=O)=C(\F)CC   ΔE 3 ± 1 kcal/mol, barrier 82 ± 2 kcal/mol
From N#CC1CONO1
  N=C=CCON=O   ΔE 6 ± 1 kcal/mol, barrier 45 ± 1 kcal/mol
  CC(C#N)ON=O   ΔE -18 ± 1 kcal/mol, barrier 59 ± 2 kcal/mol
From C=C[C@@H](CC)[C@H]1S[C@@H]1C
  C=CC(/C=C(/C)S)CC   ΔE 3 ± 1 kcal/mol, barrier 64 ± 2 kcal/mol
  C=CC(CC)C1[SH+][C-]1C   ΔE 62 ± 1 kcal/mol, barrier 69 ± 1 kcal/mol  ([1,2] hydrogen shift)
From CC1=NCCCO1
  C=C.C=NC(C)=O   ΔE 33 ± 1 kcal/mol, barrier 53 ± 1 kcal/mol  (retro-[4+2] cycloaddition)
  C=CCNC(C)=O   ΔE -1 ± 1 kcal/mol, barrier 76 ± 1 kcal/mol
  C=C=NCCCO   ΔE 32 ± 1 kcal/mol, barrier 77 ± 1 kcal/mol
  C=CC/N=C(/C)O   ΔE 13 ± 1 kcal/mol, barrier 81 ± 1 kcal/mol
  C/C=N/CCC=O   ΔE 13 ± 1 kcal/mol, barrier 82 ± 1 kcal/mol
From O=C(Cl)ON1CO1
  O=NCOC(=O)Cl   ΔE -33 ± 1 kcal/mol, barrier 31 ± 1 kcal/mol
  O=C=O.O=NCCl   ΔE -48 ± 1 kcal/mol, barrier 33 ± 1 kcal/mol  (loss of carbon dioxide)
  O=CNOC(=O)Cl   ΔE -54 ± 1 kcal/mol, barrier 38 ± 2 kcal/mol